Computed reactions, easiest found (electronic energies, gas phase; products apart, ions in contact; closed-shell steps only)

Start: COC1(C(N)N)[BH2-][S+](S)C1
* COC1(CC(N)N)[BH2-][S+]1S, Ea = 227 ± 3 kJ/mol   energy change -29 ± 3 kJ/mol
* COC1(C=N)[BH2-][S+](S)C1.N, Ea = 266 ± 3 kJ/mol   energy change 49 ± 3 kJ/mol  (loss of ammonia)


Start: [NH+]#CN(CCC(=O)O)[N+](=O)[O-]
* N#CN(CCC(O)=[OH+])[N+](=O)[O-], Ea = 69 ± 3 kJ/mol   energy change 21 ± 3 kJ/mol  ([1,7] hydrogen shift)
* N=C1O[C@H](O)C[C@@H]2O[N+](=O)N12, Ea = 321 ± 3 kJ/mol   energy change 114 ± 3 kJ/mol
* O.[NH+]#CN(CC=C=O)[N+](=O)[O-], Ea = 335 ± 3 kJ/mol   energy change 160 ± 3 kJ/mol  (loss of water)
* CCN(C#[NH+])[N+](=O)[O-].O=C=O, Ea = 357 ± 3 kJ/mol   energy change -34 ± 3 kJ/mol  (loss of carbon dioxide)


Start: C=C=C=CC(=C)SC
* C=C=C1C=C(SC)C1, Ea = 141 ± 2 kJ/mol   energy change -9 ± 2 kJ/mol  (ring closure (ring of 4))
* CSC1=CC#CCC1, Ea = 191 ± 2 kJ/mol   energy change 55 ± 2 kJ/mol  (ring closure (ring of 6))
* C#CC=C.C#CSC, Ea = 304 ± 2 kJ/mol   energy change 147 ± 2 kJ/mol


Start: C[C@](N)([SiH3])[C@](O)(F)C#CF
* C/C(N)=C(/O)C#CF.F[SiH3], Ea = 141 ± 3 kJ/mol   energy change -98 ± 3 kJ/mol
* C[C@]1(N)[SiH2]/C(=C\F)[C@@]1(O)F, Ea = 160 ± 3 kJ/mol   energy change -154 ± 3 kJ/mol
* CC(N)([SiH3])C(=O)C#CF.F, Ea = 175 ± 3 kJ/mol   energy change 32 ± 3 kJ/mol  (loss of hydrogen fluoride)
* CC(N)([SiH3])C(O)=C=C(F)F, Ea = 196 ± 3 kJ/mol   energy change -54 ± 3 kJ/mol  ([1,3] shift of a group)
* CC(=N)[SiH3].OC(F)=C=CF, Ea = 219 ± 3 kJ/mol   energy change 52 ± 3 kJ/mol
* CC(N)([SiH3])C(F)=C=C(O)F, Ea = 249 ± 3 kJ/mol   energy change -44 ± 3 kJ/mol  ([1,3] shift of a group)
* C#CF.CC(N)([SiH3])C(=O)F, Ea = 306 ± 3 kJ/mol   energy change 22 ± 3 kJ/mol


Start: CN1CCC1
* C=C.C=NC, Ea = 252 ± 8 kJ/mol   energy change 60 ± 1 kJ/mol  (retro-[2+2] cycloaddition)
* C[N+]1=CC[CH-]1.[H][H], Ea = 330 ± 2 kJ/mol   energy change 288 ± 1 kJ/mol  (loss of hydrogen)


Start: C/C=C/C(C)OP
* C/C=C/CC.O=P, Ea = 145 ± 2 kJ/mol   energy change 63 ± 2 kJ/mol
* C[C@H]1C[C@@H](C)OP1, Ea = 203 ± 2 kJ/mol   energy change -94 ± 2 kJ/mol
* C=C/C=C/C.OP, Ea = 249 ± 2 kJ/mol   energy change 64 ± 2 kJ/mol
* CC=C=CC.OP, Ea = 324 ± 2 kJ/mol   energy change 121 ± 2 kJ/mol